Addition, calculated (gas phase, no zero-point energy; relative to separate molecules; closed-shell steps only; from a machine-learned potential, ±4 kJ/mol)

barrier, reaction energy in kJ/mol
C=C(CF)CCl.O=C1CC12CC2>>FCC(CCl)COC1=CC12CC2  226  +41
C/C(S)=C(\N)Cl.C=C1C2=NN(O)NNN12>>C[C@](S)(C[C@@H]1C2=NN(O)NNN21)C(=N)Cl  125  -171
NC(=O)O.O=C=C1CS1>>NC(O)(O)C(=O)C1=CS1  253  +100
C/C(Cl)=N\CN.CC=C=CCS>>CC#C[C@H](CS)[C@](C)(Cl)NCN  136  -84
CN1C=CCO1.ClCC1=CC1>>CN1OC=C[C@H]1[C@@H]1C[C@H]1CCl  121  -234
C=C/C=C(/C)S.FC1=COCN1>>C=C[C@H](C(C)=S)[C@H]1OCN[C@@H]1F  114  -135